Computed reactant, transition state and product (electronic energies, gas phase; from a machine-learned potential, ±0.7 kcal/mol)

C=N[C@]1(C[Si@H](N)O)C=CC1 → C=C/C=C(\C[SiH](N)O)N=C (ring opening)

22
reactant, positions in Å
C -1.556 -0.417 -2.078
N -0.451 -0.196 -1.499
C -0.203 -0.720 -0.162
C -0.197 0.459 0.815
Si 1.160 1.725 0.526
N 0.851 3.110 1.470
O 1.248 2.023 -1.080
C 1.039 -1.598 -0.097
C 0.376 -2.657 0.381
C -0.985 -1.997 0.334
H -1.719 0.005 -3.063
H -2.360 -1.007 -1.639
H -1.173 0.955 0.780
H -0.075 0.071 1.829
H 2.452 1.213 1.028
H 0.056 3.699 1.286
H 1.623 3.654 1.814
H 0.790 1.344 -1.598
H 2.075 -1.387 -0.324
H 0.688 -3.639 0.707
H -1.669 -2.438 -0.390
H -1.502 -1.874 1.285

22
transition state, 32.8 kcal/mol above the reactant
C -1.461 -0.166 -2.201
N -0.304 -0.126 -1.681
C -0.089 -0.636 -0.380
C -0.200 0.436 0.684
Si 1.155 1.739 0.534
N 0.792 3.054 1.554
O 1.300 2.180 -1.037
C 0.870 -1.707 -0.286
C 0.343 -2.588 0.620
C -1.056 -2.339 0.674
H -1.605 0.239 -3.196
H -2.319 -0.597 -1.685
H -1.181 0.917 0.643
H -0.097 -0.015 1.670
H 2.424 1.187 1.044
H 0.007 3.658 1.375
H 1.540 3.561 1.994
H 0.974 1.523 -1.663
H 1.752 -1.794 -0.909
H 0.876 -3.304 1.233
H -1.616 -2.425 -0.245
H -1.640 -2.464 1.581

22
product, -11.9 kcal/mol relative to the reactant
C -0.659 -0.416 -2.900
N -0.017 0.129 -1.946
C -0.143 -0.432 -0.647
C -0.397 0.597 0.408
Si 1.024 1.821 0.588
N 0.565 3.057 1.667
O 1.398 2.372 -0.904
C 0.112 -1.743 -0.465
C 0.078 -2.486 0.797
C -0.891 -2.425 1.716
H -0.542 -0.021 -3.902
H -1.326 -1.264 -2.741
H -1.298 1.167 0.161
H -0.560 0.127 1.376
H 2.179 1.158 1.224
H -0.145 3.725 1.418
H 1.263 3.482 2.254
H 1.074 1.778 -1.598
H 0.450 -2.297 -1.335
H 0.896 -3.180 0.956
H -1.757 -1.793 1.585
H -0.841 -3.027 2.612

Bond lengths, start to saddle to product (Å; atoms in order): C3-C10 1.58, 2.22, 3.18